Computed activation energies (gas phase, electronic energies; relative to the pair in contact; from a machine-learned potential)

reactant: CCOP(=O)(OC)OC.O=P([O-])(O)O
product: CCOP(=O)([O-])OC.COP(=O)(O)O
barrier: 19.5 ± 1.0 kcal/mol

reactant: CCOP(=O)(OC)OC.O=P([O-])(O)O
product: C=C.COP(=O)([O-])OC.O=P(O)(O)O
barrier: 35.6 ± 1.0 kcal/mol

reactant: COP(=O)(OC)OCCF.[OH-]
product: COP(=O)(OC)O[CH-]CF.O
barrier: 7.6 ± 0.8 kcal/mol

reactant: COP(=O)(OC)OCCF.[OH-]
product: COP([O-])(O)(OC)OCCF
barrier: 7.7 ± 0.8 kcal/mol

reactant: COP(=O)(OC)OCCF.[OH-]
product: COP(=O)(OC)OC[CH-]F.O
barrier: 9.5 ± 0.8 kcal/mol

reactant: COP(=O)(OC)OCCF.[OH-]
product: COP(=O)([O-])OC.OCCF
barrier: 11.5 ± 0.8 kcal/mol

reactant: COP(=O)(OC)OCCF.[OH-]
product: COP(=O)(OC)OCCO.[F-]
barrier: 15.0 ± 0.8 kcal/mol

reactant: COP(=O)(OC)OC.O=N[O-]
product: CON=O.COP(=O)([O-])OC
barrier: 16.8 ± 0.8 kcal/mol

reactant: COP(=O)(OC)OC.O=N[O-]
product: COP(=O)([O-])OC.C[N+](=O)[O-]
barrier: 17.2 ± 0.8 kcal/mol

reactant: COP(=O)(OC)OC.O=N[O-]
product: COP(=O)(CO)OC.O=N[O-]
barrier: 90.0 ± 0.8 kcal/mol

reactant: COP(=O)(OC)OC.O=N[O-]
product: C=O.COP([O-])OC.O=NO
barrier: 95.3 ± 2.1 kcal/mol

reactant: C=[N+]([O-])[O-].Fc1ccc(-c2ccc[nH]2)cc1
product: [O-]N([O-])CC1C=CC(c2ccc(F)cc2)=[NH+]1
barrier: 35.5 ± 1.2 kcal/mol

reactant: C=[N+]([O-])[O-].Fc1ccc(-c2ccc[nH]2)cc1
product: C[N+](=O)[O-].Fc1ccc(-c2cc[c-][nH]2)cc1
barrier: 44.1 ± 1.1 kcal/mol

reactant: C=[N+]([O-])[O-].Fc1ccc(-c2ccc[nH]2)cc1
product: C=NOC([O-])(/C=C\C=N)c1ccc(F)cc1
barrier: 104.6 ± 1.1 kcal/mol

reactant: COP(=O)(OC)OCNC(C)=O.O=N[O-]
product: C=N.CC(=O)ON=O.COP(=O)([O-])OC
barrier: 38.9 ± 1.1 kcal/mol

reactant: C=C(C)COP(=O)(OC)OC.[F-]
product: C=C(C)COP([O-])(F)(OC)OC
barrier: 12.0 ± 0.8 kcal/mol

reactant: C=C(C)COP(=O)(OC)OC.[F-]
product: C=C(C)COP(=O)([O-])OC.CF
barrier: 52.5 ± 0.8 kcal/mol

reactant: C=C(C)COP(=O)(OC)OC.[F-]
product: C=C(C)C(O)P(=O)(OC)OC.[F-]
barrier: 61.2 ± 2.2 kcal/mol

reactant: C=C(C)COP(=O)(OC)OC.[F-]
product: C=C(F)COP(=O)(OC)OC.[CH3-]
barrier: 76.4 ± 0.8 kcal/mol

reactant: C=C(C)COP(=O)(OC)OC.[F-]
product: C=C=C.COP(=O)(OC)OC.[F-]
barrier: 81.0 ± 0.8 kcal/mol

reactant: C=C(C)COP(=O)(OC)OC.[F-]
product: C#CC.COP(=O)(OC)OC.[F-]
barrier: 86.7 ± 0.8 kcal/mol

reactant: C=C(C)COP(=O)(OC)OC.[F-]
product: C=[C-]COP(=O)(OC)OC.CF
barrier: 103.5 ± 0.9 kcal/mol

reactant: C=C[O-].COP(=O)(OC)OC
product: C=COP([O-])(OC)(OC)OC
barrier: 8.2 ± 0.8 kcal/mol

reactant: C=C[O-].COP(=O)(OC)OC
product: C=COC.COP(=O)([O-])OC
barrier: 13.7 ± 0.8 kcal/mol

reactant: C=C[O-].COP(=O)(OC)OC
product: C.C=C=O.COP(=O)([O-])OC
barrier: 56.1 ± 0.8 kcal/mol

reactant: COP(=O)(OC)OCCCl.[OH-]
product: COP([O-])(O)(OC)OCCCl
barrier: 5.2 ± 0.8 kcal/mol

reactant: COP(=O)(OC)OCCCl.[OH-]
product: COP(=O)(OC)OC[CH-]Cl.O
barrier: 5.7 ± 0.8 kcal/mol

reactant: COP(=O)(OC)OCCCl.[OH-]
product: C=CCl.COP(=O)([O-])OC.O
barrier: 6.2 ± 0.8 kcal/mol

reactant: COP(=O)(OC)OCCCl.[OH-]
product: C=COP(=O)(OC)OC.O.[Cl-]
barrier: 8.3 ± 0.8 kcal/mol

reactant: COP(=O)(OC)OCCCl.[OH-]
product: COP(=O)(OC)OCCO.[Cl-]
barrier: 11.0 ± 0.8 kcal/mol

reactant: COP(=O)(OC)OCCCl.[OH-]
product: COP(=O)([O-])OC.OCCCl
barrier: 13.2 ± 0.8 kcal/mol

reactant: C=C[O-].COCCOP(=O)(OC)OC
product: C=COC.COCCOP(=O)([O-])OC
barrier: 13.5 ± 1.0 kcal/mol

reactant: COP(=O)(OC)OCc1cccs1.[Cl-]
product: CCl.COP(=O)([O-])OCc1cccs1
barrier: 17.8 ± 1.0 kcal/mol

reactant: COP(=O)(OC)OC.[BH4-]
product: B.C.COP(=O)([O-])OC
barrier: 20.3 ± 0.7 kcal/mol

reactant: COP(=O)(OC)OC.[BH4-]
product: CO[PH](=O)OC.[BH3-]OC
barrier: 44.5 ± 0.6 kcal/mol

reactant: COP(=O)(OC)OCc1ccc(C)cc1.[F-]
product: COP([O-])(F)(OC)OCc1ccc(C)cc1
barrier: 7.0 ± 1.1 kcal/mol